Lowest calculated barriers found (electronic energies, gas phase; reactants and products apart; closed-shell steps only)

C=C(O)[C@H]1ON(C)[C@@H]1N
  C/N=C/N.C=C(O)C=O   Ea = 171 ± 9 kJ/mol; ΔE = -167 ± 3 kJ/mol
  C/N=C\N.C=C(O)C=O   Ea = 173 ± 9 kJ/mol; ΔE = -160 ± 3 kJ/mol
CC(=C=N)SC(C)=C=NC#N
  CC1=[S+][C-](C)C(=N)/C1=N\C#N   Ea = 82 ± 3 kJ/mol; ΔE = -107 ± 9 kJ/mol
  CC#CN/C(=N\C#N)C(C)=S   Ea = 122 ± 3 kJ/mol; ΔE = -57 ± 3 kJ/mol
  C/C(C#N)=[S+]/C(C)=C/N=C=[N-]   Ea = 140 ± 3 kJ/mol; ΔE = -66 ± 3 kJ/mol
  CC#CNC#N.CC(=S)C#N   Ea = 151 ± 3 kJ/mol; ΔE = 49 ± 3 kJ/mol
C=NOC(O)(C#CCl)CC
  CCC(O)=C=C(Cl)CN=O   Ea = 157 ± 3 kJ/mol; ΔE = 9 ± 3 kJ/mol
  CCC(=O)C#CCl.CN=O   Ea = 220 ± 3 kJ/mol; ΔE = 97 ± 3 kJ/mol
  C=C.C=NOC(O)=C=CCl   Ea = 254 ± 3 kJ/mol; ΔE = 113 ± 3 kJ/mol
  C#CCl.C=NOC(=O)CC   Ea = 274 ± 3 kJ/mol; ΔE = 21 ± 3 kJ/mol
C=C(C)C1(N)CC1
  CC1=C(N)CCC1   Ea = 199 ± 9 kJ/mol; ΔE = -118 ± 2 kJ/mol
  C=CC(N)C(=C)C   Ea = 254 ± 9 kJ/mol; ΔE = -17 ± 2 kJ/mol
  C=C(C)/C(N)=C\C   Ea = 261 ± 2 kJ/mol; ΔE = -44 ± 2 kJ/mol
  C=C(C)C(=N)CC   Ea = 263 ± 2 kJ/mol; ΔE = -68 ± 2 kJ/mol
  CC1(C)NC12CC2   Ea = 328 ± 2 kJ/mol; ΔE = 68 ± 2 kJ/mol
CN(CF)SN
  CNCF.N=S   Ea = 229 ± 2 kJ/mol; ΔE = 155 ± 2 kJ/mol
  C=NSN.CF   Ea = 398 ± 2 kJ/mol; ΔE = 101 ± 2 kJ/mol
C/C(O)=C\C=N.C1NOP1
  CC(O)(CC=N)P1CNO1   Ea = 119 ± 3 kJ/mol; ΔE = -87 ± 3 kJ/mol
C[C@]12CN=C[C@H]1C2
  CC1C=NC=CC1   Ea = 220 ± 2 kJ/mol; ΔE = -31 ± 2 kJ/mol
  C=N/C=C\C(=C)C   Ea = 228 ± 9 kJ/mol; ΔE = 48 ± 2 kJ/mol
  CC1=CNC=CC1   Ea = 258 ± 2 kJ/mol; ΔE = -45 ± 2 kJ/mol
  CC1(C)C=CN=C1   Ea = 279 ± 2 kJ/mol; ΔE = -32 ± 2 kJ/mol
  CC1=CC=CNC1   Ea = 303 ± 2 kJ/mol; ΔE = -34 ± 2 kJ/mol
  C=C1CC=CNC1   Ea = 309 ± 2 kJ/mol; ΔE = -9 ± 2 kJ/mol
  C[C@]12CN[C][C@H]1C2   Ea = 324 ± 2 kJ/mol; ΔE = 133 ± 2 kJ/mol
  [C-]#[N+]CC1(C)CC1   Ea = 348 ± 2 kJ/mol; ΔE = 69 ± 2 kJ/mol
C[C@H](CO)[C@@H](N)CS
  CC(/C=C/S)CO.N   Ea = 272 ± 2 kJ/mol; ΔE = 55 ± 2 kJ/mol
  C/C(=C\CS)CO.N   Ea = 310 ± 3 kJ/mol; ΔE = 56 ± 2 kJ/mol
  C=S.CC(CN)CO   Ea = 310 ± 2 kJ/mol; ΔE = 113 ± 2 kJ/mol
  C=O.CCC(N)CS   Ea = 352 ± 2 kJ/mol; ΔE = 76 ± 2 kJ/mol
  CC(C=N)CO.CS   Ea = 425 ± 2 kJ/mol; ΔE = 64 ± 2 kJ/mol
  CC[C@H](O)[C@@H](N)CS   Ea = 426 ± 2 kJ/mol; ΔE = -25 ± 2 kJ/mol